[1,3] hydrogen shift, calculated (gas phase, no zero-point energy; closed-shell steps only; from a machine-learned potential, ±0.02 eV)

(reaction energy; eV)
CCC(C)(S)NC=N | CCC(C)(S)/N=C/N | -0.07
C=C/N=C(/C)S | C=CNC(=C)S | 0.37
COC(=O)C1C/C1=C\S | CO/C(O)=C1\C\C1=C/S | 1.57
N/C([O-])=C\c1ccccc1 | [NH-]/C(O)=C\c1ccccc1 | 0.49
C#CCC(C=S)OC | C#CC/C(=C\S)OC | -0.16
CO/C=C\C(C)C(C)=O | C=C(O)C(C)/C=C\OC | 0.49
C=C=C=CC(N)CC | C=C=C=[C-]C([NH3+])CC | 2.52
CC1=NC(C)(S)NC1 | CC1=NC(C)([S-])[NH2+]C1 | 0.88
N/N=C\CC(=O)C(N)O | N/N=C\C/C(O)=C(/N)O | 0.50
C=C(NC)SC(C)CS | C/N=C(/C)SC(C)CS | -0.22
CC(=O)NC1CCN=N1 | C=C(O)NC1CCN=N1 | 1.08
C=C(N)CCN | [CH-]=C([NH3+])CCN | 3.17
BOCC(C)(C)N | BO[CH-]C(C)(C)[NH3+] | 3.12
N=C(F)C(F)Cl | N/C(F)=C(/F)Cl | 0.55
C=C([SiH3])/C=C/PO | C=C([SiH3])C/C=P/O | -0.03